Easiest calculated reactions found for C=C=CC(=O)O, by partner (electronic energies, gas phase; relative to separate molecules; machine-learned potential, ±1.8 kJ/mol)

| partner | products | barrier (kJ/mol) | reaction energy (kJ/mol) |
|---|---|---|---|
| acetic acid | C=C=CC(=O)OC(C)(O)O | 67 | 5 |
| 1,3-butadiene | C=C1CC=CCC1C(=O)O | 80 | -227 |
| isoprene | C=C1CC(C)=CCC1C(=O)O | 81 | -230 |
| hydrogen bromide | C=C(Br)C=C(O)O | 44 | -44 |
| methanol | C=C(C=C(O)O)OC | 72 | -68 |
| furan | C=C1[C@H](C(=O)O)[C@@H]2C=C[C@H]1O2 | 72 | -92 |